Isomers by computed energy, kJ/mol (gas phase, electronic energies; best shapes found; from a machine-learned potential)

C=C(C=O)C(C)F  0
CC(F)CC=C=O  9 ± 2
C/C=C(/C=O)CF  11 ± 2
C[C@@]1(C=O)C[C@H]1F  47 ± 2
CC(F)C1=COC1  121 ± 2

CNC(=S)CC(C)(C)F  0
C/N=C(\S)CC(C)(C)F  52 ± 3
CN/C(S)=C/C(C)(C)F  92 ± 3
C[NH2+]/C([S-])=C/C(C)(C)F  153 ± 3

CCC(=O)CN(C)N  0
CC/C(O)=C/N(C)N  22 ± 2
C/C=C(/O)CN(C)N  38 ± 2

CC(=O)NC(C)[NH3+]  0
C/C(O)=[NH+]/C(C)N  7 ± 2
CC(=O)[NH2+]C(C)N  84 ± 2

CCC1=C(C(C)=S)C1F  0
C/C=C1\C(=C(\C)S)C1F  25 ± 3
C[C@@H]1C2=C([C@@H]2F)[C@]1(C)S  216 ± 3

C/C=C1\CN=CC1(C)C  0
C=NC(C)(C)CC#CC  131 ± 3
C=NCC(C)(C)C#CC  138 ± 3
C=NCC(C)=C=C(C)C  138 ± 3
C=NC1/C(=C/C)C1(C)C  159 ± 3
CC1=C2N(C1)CC2(C)C  243 ± 3

[C-]#[N+][C@@H]1S[Si@H]1N  0
N[Si@@H]1S[C@]12C=N2  96 ± 2
N[Si@@H]1S[C@H]2N=C21  117 ± 2
[NH2+]=[Si-]SC1[C]N1  218 ± 2
[NH2+]=[SiH]C1=NC1[S-]  261 ± 9

O=C1SC[C@@H]2N[C@H]12  0
O=C=CCC1NS1  124 ± 2
O=C=CC1CSN1  133 ± 2
NSCC=C=C=O  158 ± 2

FC[C@]1(Cl)CCO[C@@H]2CC[C@@H]21  0
C=CC(Cl)(CF)CCCC=O  12 ± 3
C=C[C@@](Cl)(CF)[C@H](C=O)CC  13 ± 3
C=C[C@@](Cl)(CF)[C@H]1CC[C@H]1O  63 ± 3

C=C1CNC1=S  0
CC(=S)C1=NC1  94 ± 2
CC12CN1C2=S  120 ± 2
C=C1SC12CN2  146 ± 2
S=C1CC12CN2  184 ± 2